Calculated reactions, lowest barriers found (electronic energies, gas phase; reactants and products apart; closed-shell steps only)

**C=C.C=CC=C**
1. C1=CCCCC1; reaction energy -44 ± 1 kcal/mol, barrier 23 ± 1 kcal/mol  ([4+2] cycloaddition)
2. C1C[C@H]2C[C@H]2C1; reaction energy -35 ± 1 kcal/mol, barrier 63 ± 2 kcal/mol
**O[C@H](S)/C=C1/C[C@@H]1Cl**
1. O.S=C/C=C1/CC1Cl; reaction energy +8 ± 1 kcal/mol, barrier 41 ± 1 kcal/mol  (loss of water)
2. O=C/C=C1/CC1Cl.S; reaction energy +9 ± 1 kcal/mol, barrier 43 ± 1 kcal/mol  (loss of hydrogen sulfide)
**CC#C/C=C\C(F)(F)F**
1. C=C=C=CCC(F)(F)F; reaction energy +8 ± 1 kcal/mol, barrier 73 ± 1 kcal/mol  ([1,5] hydrogen shift)
2. CC(F)=C=CC=C(F)F; reaction energy +16 ± 1 kcal/mol, barrier 76 ± 1 kcal/mol  ([1,5] shift of a group)